Calculated reaction energies (gas phase, no zero-point energy; relative to separate molecules)

reactant: CNO[NH:4]C=[CH2:3].N=C1O[CH:2]=[CH:1]1
product: CNO/[N:4]=C/[CH2:3][CH:1]1C(=N)O[CH2:2]1
bonds: broken N4–H5; formed C1–C3, C2–H5
reaction energy: -49.3 ± 0.8 kcal/mol

reactant: C1=[CH:2]OC1=[NH:1].C=C[NH:3]ONC
product: C=C[N:3](ONC)[CH:2]1C=C([NH2:1])O1
bonds: broken N3–H4; formed N1–H4, C2–N3
reaction energy: -20.3 ± 0.8 kcal/mol

* * *

reactant: C[C@]1(F)C[C:1]2=C[C@:2]1(N)[S:3]C2
product: C[C@]1(F)C[C@:1]2(C=[C:2]1N)C[S:3]2
bonds: broken C2–S3; formed C1–S3
reaction energy: -63.0 ± 2.1 kcal/mol